Easiest reactions found, calculated (electronic energies, gas phase; reactants and products apart; closed-shell steps only)

CCNC(N)=S.O=NC1=C(F)C1
→ CCNC(=N)SC1(F)C/C1=N/O: reaction energy -191 ± 4 kJ/mol; Ea = -19 ± 4 kJ/mol
→ CCNC(=N)SN(O)C1=C(F)C1: reaction energy -29 ± 4 kJ/mol; Ea = 38 ± 4 kJ/mol
→ CC/N=C(/N)S.O/N=C1C=C/1F: reaction energy -14 ± 4 kJ/mol; Ea = 121 ± 4 kJ/mol

* * *

CC(=O)Cc1cccc(CO)c1
→ C=C=O.Cc1cccc(CO)c1: reaction energy 115 ± 2 kJ/mol; Ea = 375 ± 2 kJ/mol
→ C=O.CC(=O)Cc1ccccc1: reaction energy 81 ± 2 kJ/mol; Ea = 380 ± 2 kJ/mol

* * *

COCc1cccc(C=[N+]=[N-])c1
→ COCC1=CC=CC2=CN=NC21: reaction energy 76 ± 4 kJ/mol; Ea = 150 ± 4 kJ/mol
→ COCC1=CC2=CN=NC2C=C1: reaction energy 84 ± 4 kJ/mol; Ea = 153 ± 4 kJ/mol
→ C=C1C=C(C=[N+]=[N-])C=CC1.C=O: reaction energy 162 ± 4 kJ/mol; Ea = 270 ± 4 kJ/mol
→ C.[N-]=[N+]=Cc1cccc(C=O)c1: reaction energy -20 ± 4 kJ/mol; Ea = 368 ± 9 kJ/mol

* * *

C/C=N/CSN.O/C=C/Cl
→ C[C@@H](NCSN)[C@H](Cl)C=O: reaction energy -110 ± 3 kJ/mol; Ea = 54 ± 3 kJ/mol
→ C[C@@H](/N=C\SN)[C@H](O)CCl: reaction energy -134 ± 3 kJ/mol; Ea = 133 ± 3 kJ/mol
→ C[C@@H](/N=C/SN)[C@@H](Cl)CO: reaction energy -132 ± 3 kJ/mol; Ea = 149 ± 3 kJ/mol

* * *

N=CC(N)S.NC1(F)CC1
→ CCC(=N)F.N=CC(N)S: reaction energy -78 ± 3 kJ/mol; Ea = 175 ± 3 kJ/mol
→ N[C@@H](S)[C@@H](N)NC1(F)CC1: reaction energy -74 ± 3 kJ/mol; Ea = 194 ± 3 kJ/mol

* * *

NNCCOC/C=N/P
→ NNCCOC/C=[NH+]/[PH-]: reaction energy 56 ± 3 kJ/mol; Ea = 236 ± 3 kJ/mol
→ C=CNN.OC/C=N/P: reaction energy 29 ± 3 kJ/mol; Ea = 304 ± 3 kJ/mol
→ C=CN=P.NNCCO: reaction energy 51 ± 3 kJ/mol; Ea = 312 ± 3 kJ/mol

* * *

CPC=C=O.OCC1=C(PS)OO1
→ CPCC(=O)SPC1=C(CO)OO1: reaction energy -107 ± 4 kJ/mol; Ea = 120 ± 4 kJ/mol

* * *

CN/C(CO)=C(\C)OC=S
→ CNC(C=S)(CO)C(C)=O: reaction energy -32 ± 3 kJ/mol; Ea = 170 ± 3 kJ/mol
→ C=S.CN/C(=C/O)C(C)=O: reaction energy 27 ± 3 kJ/mol; Ea = 219 ± 3 kJ/mol
→ C=S.CN/C(=C\O)C(C)=O: reaction energy 24 ± 3 kJ/mol; Ea = 221 ± 3 kJ/mol
→ CN[C@@]1([C@@H](C)OC=S)CO1: reaction energy 39 ± 3 kJ/mol; Ea = 223 ± 3 kJ/mol
→ C=C=C(CO)NC.O=CS: reaction energy 107 ± 3 kJ/mol; Ea = 232 ± 3 kJ/mol
→ CN/C(COC=S)=C(\C)O: reaction energy -13 ± 3 kJ/mol; Ea = 240 ± 3 kJ/mol
→ C=O.CN/C=C(\C)OC=S: reaction energy 87 ± 3 kJ/mol; Ea = 413 ± 3 kJ/mol